Calculated barriers (gas phase, no zero-point energy; relative to separate molecules; closed-shell steps only; from a machine-learned potential)

Start: C=CC/C=C/CCCl

| product | barrier (kcal/mol) |
|---|---|
| C[C@@H]1C[C@@H]1/C=C\CCl | 55.5 ± 0.6 |
| C=C/C=C/CC=C.Cl | 59.4 ± 0.6 |
| C#CCCCl.C=CC | 70.5 ± 0.6 |
| C/C=C/C=C/CCCl | 77.7 ± 0.6 |
| ClCCC1=CCCC1 | 103.9 ± 0.6 |

Start: O=C(O)C[SiH3]

| product | barrier (kcal/mol) |
|---|---|
| C=C(O)O[SiH3] | 35.1 ± 0.3 |
| C=C=O.O[SiH3] | 45.6 ± 0.3 |
| OC(O)=C[SiH3] | 67.5 ± 0.3 |
| O.O=C=C[SiH3] | 73.3 ± 0.3 |
| C[SiH3].O=C=O | 74.7 ± 0.4 |

Start: C=CCC(C)=O

| product | barrier (kcal/mol) |
|---|---|
| C=C/C=C(\C)O | 64.0 ± 0.2 |
| C=C/C=C(/C)O | 67.4 ± 0.3 |
| C=CCC(=C)O | 68.8 ± 0.3 |
| CC1C=CCO1 | 70.7 ± 2.0 |
| C=C1CCCO1 | 71.2 ± 2.0 |
| C#C.C=C(C)O | 73.3 ± 0.2 |

Start: C=CO.COC(=O)CC=O

| product | barrier (kcal/mol) |
|---|---|
| COC(=O)CC(O)CC=O | 14.6 ± 0.4 |
| COC(O)(CC=O)CC=O | 25.4 ± 0.4 |
| CC(O)COC(=O)CC=O | 76.1 ± 0.4 |

Start: N=C1[C@@H]2CN(O)[C@H]1N2

| product | barrier (kcal/mol) |
|---|---|
| N=C1C=NC1CNO | 42.4 ± 2.1 |
| N=C=CN(O)CC=N | 45.8 ± 2.1 |
| N=C1[C@@H]2C=N[C@H]1N2.O | 67.1 ± 0.6 |
| N#CC1NCCN1O | 79.0 ± 0.6 |

Start: CN(C)C.O=CCB(O)O

| product | barrier (kcal/mol) |
|---|---|
| COC(CB(O)O)N(C)C | 67.0 ± 0.7 |

Start: CC(=O)C(N)=O.CS

| product | barrier (kcal/mol) |
|---|---|
| CSC(C)([O-])C(=[NH2+])O | 22.8 ± 0.6 |
| CSC(=O)C(C)=O.N | 31.0 ± 0.6 |
| CSC(C)(O)C(N)=O | 34.6 ± 0.6 |

Start: CC(=O)CC(=O)CN(C)C

| product | barrier (kcal/mol) |
|---|---|
| CC1(O)C=C([O-])C[N+]1(C)C | 52.4 ± 0.7 |
| C=C(O)CN(C)C.C=C=O | 58.3 ± 0.7 |
| CN(C)/C=C1/CC(C)(O)O1 | 60.5 ± 0.7 |
| CC(=O)/C=C(/O)CN(C)C | 61.3 ± 0.7 |
| C/C(O)=C/C(=O)CN(C)C | 63.3 ± 0.7 |
| C=C(O)CC(C)=O.C=NC | 67.9 ± 0.7 |
| C=C(O)CC(=O)CN(C)C | 69.4 ± 0.7 |
| CC(C)=O.CN(C)C=C=O | 89.1 ± 0.7 |